Easiest reactions found, calculated (electronic energies, gas phase; products apart; closed-shell steps only; from a machine-learned potential)

reaction, barrier, reaction energy (kcal/mol)
CN[C@@](C)(SC)[C@H](C)N >> C[C@H](N)[C@](C)([S-])[NH+](C)C  67.5 ± 0.6  +17.0 ± 0.6
COCC/C(C)=C/N >> C=C/C(C)=C/N.CO  70.5 ± 0.6  +10.8 ± 0.6
COCC/C(C)=C/N >> COCCC(C)C=N  72.2 ± 0.6  -1.4 ± 0.6
FC1(C(Cl)=C=S)CC1 >> FC1=C(Cl)C(=S)CC1  38.5 ± 0.6  -39.5 ± 0.6
FC1(C(Cl)=C=S)CC1 >> FC(=S)C(Cl)=C1CC1  57.3 ± 0.6  -3.6 ± 0.6
FC1(C(Cl)=C=S)CC1 >> F.S=C=C(Cl)C1=CC1  71.9 ± 0.6  +33.1 ± 0.6
FC1(C(Cl)=C=S)CC1 >> FC(=C=C=S)CCCl  72.2 ± 2.1  -7.2 ± 0.6
CC/C=C(/C)C(C)PC >> C/C=C\[C@@H](C)[C@H](C)PC  60.0 ± 2.1  +2.9 ± 0.6
CN(C)C(N)(O)/C=C\F >> CN(C)C(=O)/C=C\F.N  36.6 ± 0.6  -7.5 ± 0.6
CN(C)C(N)(O)/C=C\F >> CN(C)C(=N)/C=C\F.O  36.9 ± 0.6  +4.0 ± 0.6
CN(C)C(N)(O)/C=C\F >> C=CF.CN(C)C(N)=O  50.3 ± 0.7  -11.6 ± 0.6
CN(C)C(N)(O)/C=C\F >> C=NC.N/C(O)=C\CF  59.8 ± 0.7  +11.2 ± 0.6
CN(C)C(N=O)N([SiH3])CO >> C=NC.OCN([SiH3])/C=N\O  33.0 ± 0.7  -2.7 ± 0.7
CN(C)C(N=O)N([SiH3])CO >> C=O.CN(C)C(N=O)N[SiH3]  50.4 ± 0.7  +17.2 ± 0.7
CN(C)C(N=O)N([SiH3])CO >> CN(C)/C(=N\O)N([SiH3])CO  61.4 ± 2.2  -25.8 ± 0.7